[1,3] shift of a group, calculated (gas phase, no zero-point energy; closed-shell steps only; from a machine-learned potential)

(barrier, reaction energy; kcal/mol)
NOC1=C(CO)SC(O)C1>>N[C@]1(CO)S[C@H](O)CC1=O  21.1 ± 2.1  -51.7 ± 0.7
CC(C#N)(C=O)[Si](C)(C)C>>C/C(C#N)=C\O[Si](C)(C)C  34.1 ± 0.7  -19.1 ± 0.7
C/C=C(\CC)N1CC1>>CCC1=NCCC1C  42.7 ± 2.1  -38.4 ± 0.6
CC=C=NCCl>>C=N/C(Cl)=C/C  43.2 ± 0.4  -9.4 ± 0.4
CCC(=C=S)SC(C)=O>>CCC(=S)C(=S)C(C)=O  47.4 ± 2.1  2.1 ± 0.6
NC1=CNCCC1F>>NC1=CCCNC1F  47.5 ± 0.6  -4.0 ± 0.6
NCC(O)C#CF>>NCC=C=C(O)F  55.1 ± 0.5  -17.3 ± 0.5
CN1OC1(C)C#CS>>CC1=C=C(S)ON1C  64.0 ± 0.6  -6.7 ± 0.6
CCC(=C=C=S)N(C)O>>CC/C(=N\O)C(C)=C=S  64.8 ± 2.1  -19.8 ± 0.6
COC(C)(SN)C(C)=C=S>>CO/C(SN)=C(/C)C(C)=S  67.1 ± 0.7  -4.9 ± 0.7
C[BH2-][S+](C)C(=O)CC(F)F>>C[BH2-]/[S+]=C(\CC(F)F)OC  67.6 ± 0.7  11.8 ± 0.7
C=C1N[SiH2]N=C1Br>>BrCC1=C=N[SiH2]N1  68.2 ± 2.1  60.1 ± 2.1
Cc1np(N)c(N)c1O>>CC1=NC1(O)/C(N)=P\N  72.2 ± 2.1  48.4 ± 0.6
BN(C)C#COC>>BN=C=C(C)OC  75.3 ± 2.1  -21.8 ± 0.5